Calculated relative energies of isomers, kcal/mol (electronic energies, gas phase; best shapes found; from a machine-learned potential)

CN[C@@H]1S[C@H](F)CNC1=O < C/N=C/C(=O)NCC(F)S < CN[C@@H]1S[C@H](F)CN=C1O < C[NH+]1C(F)CNC(=O)C1[S-] < C=C(F)SC(NC)C(=N)O
0.0, 6.3 ± 0.7, 10.2 ± 0.7, 21.2 ± 0.7, 26.4 ± 0.7

CCPS/C(C)=C(\N)F < CPCSC(C)C(=N)F < CPCS/C(C)=C(\N)F
0.0, 7.2 ± 0.6, 9.9 ± 0.6

O=C1N=CCC1(Cl)Cl < C=C/N=C(/Cl)C(=O)Cl < O=C(Cl)C1=NC(Cl)C1 < [C-]#[N+]C(C)(Cl)C(=O)Cl < O=C(Cl)C1(Cl)CC=N1 < O[C@@]1(Cl)N2C=C[C@]21Cl
0.0, 16.5 ± 0.6, 18.0 ± 0.6, 18.4 ± 0.6, 20.4 ± 0.6, 64.6 ± 0.6

CN/C(=C\C(F)F)C(=O)O < C/N=C(/CC(F)F)C(=O)O < C=[NH+]/C(CC(F)F)=C(\[O-])O < C=NC(CC(F)F)=C(O)O
0.0, 0.4 ± 0.7, 10.5 ± 0.7, 13.8 ± 0.7

CNC1(CN)CN=C(C)O1 < C/N=C(\CN)CNC(C)=O < C=C([O-])[NH2+]C/C(CN)=N/C
0.0, 2.0 ± 0.7, 44.3 ± 0.7

CC1(C)SCCC(=O)C1(C)C < COC1=C(C)C(C)(C)SCC1 < COCC1=C(C)C(C)(C)SC1 < C=C(C)/C(C)=C(\CCS)OC < CO/C(CC=S)=C(\C)C(C)C < C=C/C(OC)=C(/C)C(C)(C)S
0.0, 23.1 ± 0.8, 23.3 ± 0.8, 41.6 ± 0.8, 43.0 ± 0.8, 45.3 ± 0.8

C=C(C#CCC)C(N)=O < CC=C=C=C(C)C(N)=O < C=C(C#CCC)C(=N)O < CC(=C=C1CC1)C(N)=O
0.0, 6.4 ± 0.6, 11.8 ± 0.6, 17.1 ± 0.6

C=C/C=C\C#CC < C=C=C=C/C=C/C < C=C=C1C=CC1C < C=C1[C@@H]2C(C)=C[C@H]12
0.0, 10.6 ± 0.3, 15.1 ± 0.3, 29.6 ± 0.3

CCC(=C=O)C(=O)Br < O=C(Br)C1=C(O)CC1 < C=C(O)C(=C)C(=O)Br < O=C1CC/C1=C(/O)Br
0.0, 8.6 ± 0.6, 13.0 ± 0.6, 17.0 ± 0.6

CC1=CN2CSC2=C1C < C=[N+]1C=C(C)C(C)=C1[S-] < C=[S+]c1[n-]cc(C)c1C < CC1=C(C)C2([S-])C[N+]2=C1
0.0, 8.5 ± 2.1, 13.0 ± 0.6, 39.0 ± 2.1